Isomers, calculated energies in kcal/mol (gas phase, no zero-point energy; best shapes found)

isomer,energy
C[C@@H]1C[C@@H](C#[N+][O-])C1=N,0
CC(C)C(=N)C#CN=O,26 ± 1
CC1CC(N=O)=C=C1N,28 ± 2
CC1(C)C(=N)C1=C=NO,29 ± 1

---

isomer,energy
C[C@H]1CCCS[C@@H]1S,0
CSC1(C)CCSC1,2 ± 1
CS[C@@H]1SCC[C@@H]1C,2 ± 1
CS/C=C(/C)CCS,18 ± 1

---

isomer,energy
C[C@@H]1CN(C)N=C1[C@H](F)Cl,0
C/N=N/C(=C(C)C)C(F)Cl,17 ± 1
C=C(C)/C(=N\NC)C(F)Cl,17 ± 1
CN1N=C(C(F)Cl)C1(C)C,24 ± 1

---

isomer,energy
C=C1O[C@@H](C)[C@@H](CSS)C1=O,0
C=C1OCCC(CSS)C1=O,4 ± 1
C=COC(=C)C(=O)CCSS,22 ± 1
C=C1OCCO/C1=C\CSS,23 ± 1
C=COC(=C)/C(O)=C/CSS,28 ± 1
C=C=C(O)C(CC=O)CSS,32 ± 1
C=COC(=C)C(O)C1CS1=S,47 ± 1